Calculated reaction path (gas phase, electronic energies; ±0.5 kcal/mol)

CC(C)C(C)(N)[SiH3] → CC(C)C(C)([NH3+])[SiH2-] ([1,3] hydrogen shift)

22
reactant, positions in Å
C -1.433 1.284 0.302
C -0.992 -0.145 -0.006
C -1.358 -0.481 -1.449
C 0.497 -0.417 0.309
C 0.830 0.022 1.735
N 0.841 -1.851 0.237
Si 1.734 0.388 -0.882
H -2.479 1.420 0.027
H -0.846 2.007 -0.267
H -1.336 1.526 1.359
H -1.555 -0.820 0.653
H -1.061 -1.490 -1.733
H -2.436 -0.405 -1.595
H -0.884 0.216 -2.143
H 0.113 -0.418 2.436
H 0.792 1.103 1.858
H 1.827 -0.321 2.007
H 0.350 -2.360 0.965
H 0.556 -2.251 -0.648
H 3.074 0.343 -0.266
H 1.759 -0.353 -2.161
H 1.395 1.799 -1.172

22
transition state, 54.4 kcal/mol above the reactant
C -1.548 1.213 -0.020
C -0.989 -0.205 -0.088
C -1.235 -0.767 -1.487
C 0.486 -0.214 0.319
C 0.689 0.206 1.769
N 1.075 -1.614 0.246
Si 1.921 0.622 -0.746
H -2.587 1.225 -0.350
H -0.974 1.873 -0.673
H -1.516 1.620 0.989
H -1.544 -0.824 0.631
H -0.931 -1.811 -1.593
H -2.298 -0.729 -1.719
H -0.701 -0.180 -2.233
H 0.078 -0.403 2.447
H 0.427 1.249 1.913
H 1.737 0.094 2.058
H 0.975 -2.156 1.101
H 0.707 -2.145 -0.536
H 2.186 -1.135 -0.134
H 1.366 0.869 -2.117
H 2.063 2.010 -0.209

22
product, 46.8 kcal/mol relative to the reactant
C -1.489 1.235 -0.066
C -0.918 -0.179 -0.080
C -1.206 -0.816 -1.440
C 0.573 -0.161 0.285
C 0.783 0.205 1.747
N 1.046 -1.622 0.208
Si 1.938 0.774 -0.831
H -2.552 1.210 -0.306
H -0.974 1.843 -0.809
H -1.376 1.715 0.903
H -1.450 -0.766 0.688
H -0.963 -1.881 -1.484
H -2.270 -0.742 -1.662
H -0.654 -0.299 -2.224
H 0.216 -0.453 2.419
H 0.462 1.226 1.922
H 1.840 0.152 2.013
H 0.590 -2.230 0.890
H 0.889 -1.984 -0.729
H 2.062 -1.597 0.340
H 1.087 1.051 -2.052
H 1.756 2.116 -0.169

Changing bonds at start, saddle and product (Å; atoms numbered as listed): Si7–H20 1.47, 1.88, 2.65; N6–H20 3.17, 1.27, 1.02